Calculated reactions and barriers (gas phase, electronic energies; reactants and products apart; closed-shell steps only; from a machine-learned potential, ±0.03 eV)

CC1C(=[CH2:3])C1=[O:4].C[C:2](CSS)=[CH2:1] → C[C@@H]1C2=C1[O:4][C@@:2](C)(CSS)[CH2:1][CH2:3]2 ([4+2] cycloaddition): formed C1–C3, C2–O4; activation energy 1.52 eV   reaction energy -0.52 eV

---

CC(C)([SiH3])CC([O:3][CH2:2][CH3:1])=[NH:4] → CC(C)([SiH3])CC(=[O:3])[NH2:4].[CH2:1]=[CH2:2] (loss of ethylene): broken C1–H5, C2–O3; formed N4–H5; activation energy 2.46 eV   reaction energy +0.27 eV

CC[O:1][C:2](=N)CC(C)(C)[SiH3:3] → CC[O:1][SiH2:3]C(C)(C)C[CH:2]=N (rearrangement): broken O1–C2, Si3–H4; formed O1–Si3, C2–H4; activation energy 2.66 eV   reaction energy -0.89 eV

CCOC(=[NH:1])[CH2:2]C(C)(C)[SiH3] → CCO/C([NH2:1])=[CH:2]/C(C)(C)[SiH3] ([1,3] hydrogen shift): broken C2–H3; formed N1–H3; activation energy 3.20 eV   reaction energy +0.70 eV

CCOC(=[NH:1])[CH2:2][C:3](C)(C)[SiH3:4] → CCOC([NH2:1])=[CH2:2].C[C:3](C)=[SiH2:4] (fragmentation): broken C2–C3, Si4–H5; formed N1–H5; activation energy 3.33 eV   reaction energy +2.27 eV